Calculated relative energies of isomers, kcal/mol (gas phase, no zero-point energy; best shapes found; from a machine-learned potential, ±0.6 kcal/mol)

CC1=NC(C(C)(C)C)C1  0.0
C=C/N=C(/C)C(C)(C)C  4.6
C=C=NC(C)C(C)(C)C  6.8
CCC#[N+][CH-]C(C)(C)C  27.9